Calculated reactions, lowest barriers found (gas phase, electronic energies; ±0.7 kcal/mol)

reaction, barrier, reaction energy (kcal/mol)
C=C(CF)C1[BH2-][S+]1C >> C=C(CF)CBSC  36.9  -22.9
C/N=N\[C@H]1C[O+]1[BH2-][C@@H]1NC[C@@H]1C >> C/N=N\[C@@H](C)OB[C@@H]1NC[C@@H]1C  39.0  -64.5